Calculated relative energies of isomers, kJ/mol (electronic energies, gas phase; best shapes found; machine-learned potential)

| isomer | energy |
|---|---|
| C=C(BBr)C(C)Cl | 0 |
| Cl[C@@H]1CC[C@H]1BBr | 33 ± 2 |
| BC(=C)C(Cl)CBr | 144 ± 2 |

| isomer | energy |
|---|---|
| C=C/C=C(\F)C=C | 0 |
| C=C/C=C(/F)C=C | 6 ± 2 |
| C=CC1CC=C1F | 62 ± 2 |
| F[C@@]12C=C[C@@H]1CC2 | 81 ± 2 |
| C[C@@H]1[C@@H]2C=C[C@]12F | 155 ± 2 |

| isomer | energy |
|---|---|
| CC1=C(CC(C)C)SC1 | 0 |
| C=C(C)/C(S)=C/C(C)C | 12 ± 3 |
| CC(=C=CC(C)C)CS | 66 ± 3 |

| isomer | energy |
|---|---|
| C/C(=C/N)C(N)=O | 0 |
| C/C(=C\N)C(N)=O | 17 ± 2 |
| CC1=C(N)OC1N | 170 ± 2 |

| isomer | energy |
|---|---|
| CNC1=CC(N)=C=NC1 | 0 |
| CNC1C=N[C]C(N)=C1 | 55 ± 3 |
| C[N-]C1=CC([NH3+])=C=NC1 | 140 ± 3 |

| isomer | energy |
|---|---|
| N#COC/N=[NH+]\[O-] | 0 |
| N#COC[N+](=N)[O-] | 10 ± 2 |
| N#COC/N=[NH+]/[O-] | 27 ± 2 |
| N#COCN1NO1 | 196 ± 2 |

| isomer | energy |
|---|---|
| COCN1CSCCC1C | 0 |
| COCC/C(C)=N/CSC | 44 ± 3 |
| C=C(C)N(COC)CSC | 68 ± 3 |

| isomer | energy |
|---|---|
| C=C(CC=O)C(=C)NC | 0 |
| CNC1=CCC=COC1 | 18 ± 3 |
| C=C=C(COC=C)NC | 141 ± 3 |

| isomer | energy |
|---|---|
| C=C(/C=N/S)C(C)=O | 0 |
| C=C1C=NSOC1C | 13 ± 9 |
| C=C(CN=S)C(C)=O | 81 ± 9 |
| C/C([O-])=C1\CN=[S+]C1 | 131 ± 9 |
| C=C=C(C)OSN=C | 200 ± 9 |

| isomer | energy |
|---|---|
| CC1(C)CSNO1 | 0 |
| CC(C)=CSNO | 43 ± 2 |
| CC(C)/C=[S+]\N[O-] | 161 ± 2 |